Loss of methanol, calculated (gas phase, electronic energies; products apart; closed-shell steps only)

(reaction energy, barrier; kcal/mol)
CCSC1=C(C)CC1OC | C=C1CC=C1SCC.CO | +21.5 ± 0.7 | 81.1 ± 0.7
C/N=C/CNOC | C/N=C/C=N.CO | -23.0 ± 0.5 | 55.8 ± 0.5
COC(O)(S)C1CNC1 | CO.OC(=S)C1CNC1 | +5.7 ± 0.6 | 35.0 ± 0.6
C#CC(N)NOC | C#CC(=N)N.CO | -29.4 ± 0.5 | 58.9 ± 0.5
COC1(C)CCOP1 | CC1=POCC1.CO | +9.4 ± 0.6 | 56.0 ± 0.6
COC1(OC)CC[SiH2]N1 | CO.COC1=N[SiH2]CC1 | +10.2 ± 0.6 | 49.3 ± 0.6
COC1(C)CCOP1 | C=C1CCOP1.CO | +17.2 ± 0.6 | 68.5 ± 0.6
CC(C)(C)C(C)(O)CO | CC(=O)C(C)(C)C.CO | +11.4 ± 0.4 | 82.9 ± 0.4
CC[C@](C)(OC)[C@@H](CO)CCl | C=C(CC)C(CO)CCl.CO | +15.6 ± 0.8 | 65.5 ± 0.8
CO/N=C/C(C)(CN)CN | CC(C#N)(CN)CN.CO | -26.7 ± 0.7 | 58.1 ± 0.7